Calculated reactions, lowest barriers found (electronic energies, gas phase; products apart)

# O=C=NC1=C=CC=CC1

| product | barrier (eV) | reaction energy (eV) | kind |
|---|---|---|---|
| O=C=Nc1ccccc1 | 1.63 ± 0.03 | -3.30 ± 0.03 |  |
| O=C=NC1C=CC#CC1 | 2.99 ± 0.04 | 0.72 ± 0.03 | [1,5] shift of a group |

# C=C[C@@H]1CC(O)(O)O[C@H]1O

| product | barrier (eV) | reaction energy (eV) | kind |
|---|---|---|---|
| C=CC(C=O)CC(=O)O.O | 1.41 ± 0.02 | 0.16 ± 0.02 | loss of water |
| C=CC(CC(=O)O)C(O)O | 1.57 ± 0.02 | -0.33 ± 0.02 |  |
| C/C=C/CC(O)(O)OC=O | 2.06 ± 0.02 | -0.20 ± 0.02 |  |
| C=CC(C=O)CC(O)(O)O | 2.06 ± 0.02 | 0.20 ± 0.02 |  |
| C=C[C@@H]1CC(=O)O[C@H]1O.O | 2.07 ± 0.02 | -0.01 ± 0.02 | loss of water |